Addition, calculated reaction energy (gas phase, electronic energies; relative to separate molecules; closed-shell steps only; ±0.8 kcal/mol)

reaction energy in kcal/mol
C/N=C\C(=O)Br.NC1=CCNN1>>CN(/C=C(\[O-])Br)C1CN[NH+]=C1N  7.8
S/C=C/OCCl.SC1=NC12CO2>>S=C1N([C@@H](CS)OCCl)[C@]12CO2  -30.5
CC(P)=C=O.CPNC(C)O>>C[C@@H](O)NP(C)[C@](C)(P)C=O  -25.9
CC(P)=C=O.CPNC(C)O>>C[C@@H](O)NP(C)[C@@](C)(P)C=O  -25.6
NN1CC=C1F.O=C(Cl)N1C=C1>>OC(Cl)(NN1CC=C1F)N1C=C1  -10.9
C=C=C(F)CO.C=CC(Cl)ON>>C=C(/C(F)=C\O)[C@@H](C)[C@H](Cl)ON  -43.9
C=C=NC(C)Br.C=NC1=CC1F>>C#CN([C@@H](C)Br)[C@]1(N=C)C[C@H]1F  -22.1
N#CC1=CC1Br.OC/N=C\S>>N=C=C1[C@@H](Br)[C@@H]1OC/N=C\S  -3.5
C=C(C)C1CO1.O=C(F)OCF>>C=C(C[C@@](O)(F)OCF)[C@H]1CO1  -5.3
CNSC=C=S.O/C=N\[SiH3]>>CNSC(C=S)N([SiH3])C=O  -32.4
CNC(=O)CCl.S=C1C=CCO1>>CN/C(=C\Cl)OC1COC(=S)C1  17.9
CN=O.N=CCCBr>>C=NONCCCBr  7.5
C=CONF.CC(S)(S)CN>>CC(S)(CN)SCCONF  -20.5
CC(O)N=C=O.O/N=C(\F)Cl>>C[C@@H](O)/N=C(/O)[C@](F)(Cl)N=O  17.4
C1=NC=NCC1.O=CCC(O)F>>O=CC[C@@](O)(F)[C@H]1CCNC=N1  -31.8